Calculated reaction energies (gas phase, no zero-point energy; relative to the pair in contact; products in contact; from a machine-learned potential, ±0.7 kcal/mol)

{"reactant": "F.O=S([O-])(Cl)=CC1CCC1", "reactions_kcal_mol": [{"product": "FCC1CCC1.O=S([O-])Cl", "reaction_energy": -23.3}, {"product": "C1=CCC1.C=S(=O)([O-])Cl.F", "reaction_energy": 33.3}]}